Calculated relative energies of isomers, eV (electronic energies, gas phase; best shapes found; from a machine-learned potential, ±0.03 eV)

| isomer | energy |
|---|---|
| C#C/C=C(/C#N)C(=O)F | 0.00 |
| N#Cc1cc[c-][o+]c1F | 1.18 |
| N#CC1=C(F)OC2=CC21 | 2.56 |
| N#CC1=CC#COC1F | 2.93 |

| isomer | energy |
|---|---|
| C/C(S)=C(/Cl)C=O | 0.00 |
| CC(=S)/C(Cl)=C/O | 0.07 |
| CC(=S)C(Cl)[C]O | 2.23 |